Calculated reactions (electronic energies, gas phase)

C=C=C(C)[C@@:1](CN)([Cl:2])[C@@H:3](C)F → C=C=C(C)/[C:1](CN)=[C:3](\C)F.[ClH:2] (loss of hydrogen chloride): broken C1–Cl2, C3–H4; formed Cl2–H4; Ea = 2.25 ± 0.03 eV

C=C=C(C)[C@](Cl)(CN)[C@@H:1]([CH3:2])[F:3] → C=C=C(C)C(Cl)(CN)[CH:1]=[CH2:2].[FH:3] (loss of hydrogen fluoride): broken C1–F3, C2–H4; formed F3–H4; Ea = 2.59 ± 0.03 eV

C[C:2](=C=[CH2:1])[C@:3](Cl)(CN)[C@@H:4](C)F → C/[C:4](F)=[C:3](/Cl)CN.C[C:2]#C[CH3:1] (fragmentation): broken C2–C3, C4–H5; formed C1–H5; Ea = 2.84 ± 0.03 eV

C[C:3]([C@](Cl)(CN)[C@H](F)[CH3:4])=[C:2]=[CH2:1] → C[C@:3]12[C@](Cl)(CN)[C@H](F)[CH2:4][C@H:2]1[CH2:1]2 (rearrangement): broken C4–H5; formed C1–C3, C2–C4, C2–H5; Ea = 3.35 ± 0.09 eV